Computed activation energies (gas phase, no zero-point energy; relative to separate molecules; closed-shell steps only)

**CC(=O)CCC(=O)F.[CH2-][S+](C)C**

| product | barrier (kcal/mol) | kind |
|---|---|---|
| [CH2-][S+](C)COC(C)CCC(=O)F | 64.9 ± 0.8 | addition |

**C/N=N\C(=N)C1COC1**

| product | barrier (kcal/mol) | kind |
|---|---|---|
| C=N/N=C(\N)C1COC1 | 30.4 ± 0.6 | [1,5] hydrogen shift |
| C=CC(=N)/N=N\C.C=O | 66.7 ± 2.1 | retro-[2+2] cycloaddition |

**CC(=O)/[NH+]=C\c1ccccc1**

| product | barrier (kcal/mol) | kind |
|---|---|---|
| CC1=[NH+]C2C=CC=CC=C2O1 | 78.9 ± 0.8 |  |

**CC1=CCC(F)(CC=O)CC1**

| product | barrier (kcal/mol) | kind |
|---|---|---|
| CC1=CC[C@]2(F)C[C@H](O)[C@H]1C2 | 40.9 ± 0.8 |  |
| C[C@]12C=C[C@](F)(CC1)C[C@H]2O | 54.0 ± 0.8 |  |
| C[C@H]1CC[C@]2(F)CC(=O)[C@H]1C2 | 54.6 ± 0.8 |  |
| CC1=CC=C(CC=O)CC1.F | 56.5 ± 0.8 | loss of hydrogen fluoride |
| CC1=CCC(CC=O)=CC1.F | 59.0 ± 0.8 | loss of hydrogen fluoride |
| CC1=CCC(F)(/C=C/O)CC1 | 68.9 ± 0.8 | [1,3] hydrogen shift |
| C=CC(C)C/C=C(\F)CC=O | 98.5 ± 0.8 |  |

**CC/C=C/C(=O)CN**

| product | barrier (kcal/mol) | kind |
|---|---|---|
| CCC1C=C([O-])C[NH2+]1 | 37.0 ± 0.6 | ring closure (ring of 5) |
| NC/C(O)=C/C1CC1 | 59.0 ± 0.6 |  |
| C/C=C/C=C(\O)CN | 66.5 ± 0.6 | [1,5] hydrogen shift |
| CCC=C=C(O)CN | 71.5 ± 0.6 | [1,3] hydrogen shift |
| CC/C=C/C(O)=C/N | 76.6 ± 0.6 | [1,3] hydrogen shift |

**CCC1(C2=CCNS[SiH2]2)NO1**

| product | barrier (kcal/mol) | kind |
|---|---|---|
| CCC(=O)NC1=CCNS[SiH2]1 | 38.6 ± 2.2 |  |
| CC/C(=[NH+]\[O-])C1=CCNS[SiH2]1 | 41.0 ± 2.1 | ring opening |
| CC[C@]12ON1[C@@]21CCNS[SiH2]1 | 58.3 ± 0.8 |  |
| C/C=C(/NO)C1=CCNS[SiH2]1 | 59.5 ± 0.8 |  |

**COCC1CC[C+]1Br**

| product | barrier (kcal/mol) | kind |
|---|---|---|
| C=[O+]C[C@H]1CC[C@@H]1Br | 7.5 ± 0.6 | [1,5] hydrogen shift |

**CC(CO)N(C)/N=C(/O)F**

| product | barrier (kcal/mol) | kind |
|---|---|---|
| CC(CO)N(C)N=C=O.F | 41.7 ± 0.7 | loss of hydrogen fluoride |
| C/C=C/O.C/N=N/C(O)F | 62.3 ± 0.7 |  |
| C=NC(C)CO.N=C(O)F | 65.6 ± 2.1 |  |
| C=O.CCN(C)/N=C(/O)F | 98.9 ± 0.7 | loss of formaldehyde |
| C[C@H]1[C@H](O)[C@](O)(F)NN1C | 100.8 ± 0.7 |  |

**C/C=C1/NCN1C(C)=O**

| product | barrier (kcal/mol) | kind |
|---|---|---|
| CC=C=NC/N=C(/C)O | 50.1 ± 0.6 |  |
| C=NC(C)=O.CC=C=N | 55.6 ± 0.6 | retro-[2+2] cycloaddition |
| CCC1=NCN1C(C)=O | 76.2 ± 0.6 | [1,3] hydrogen shift |

**N=C/C(Cl)=C/O.OC1(F)CCO1**

| product | barrier (kcal/mol) | kind |
|---|---|---|
| N[C@H](O[C@@]1(F)CCO1)/C(Cl)=C/O | 31.2 ± 0.8 | addition |

**C=C/C(=C\O)OC(C)C=O**

| product | barrier (kcal/mol) | kind |
|---|---|---|
| C/C=C(\C=O)OC(C)C=O | 27.8 ± 0.4 | [1,5] hydrogen shift |
| C=CC(=O)C(O)O/C=C/C | 35.0 ± 0.4 | [3,3] sigmatropic shift |
| C[C@H]1OC2=CC[C@@H]1O[C@@H]2O | 51.9 ± 0.4 |  |
| C=C[C@]1(CO)O[C@H](C)C1=O | 60.3 ± 2.1 |  |
| C/C=C1/O[C@H](C)C(=O)[C@H]1O | 66.7 ± 0.4 |  |
| CC1OC(CO)=CCC1=O | 75.0 ± 0.5 |  |

**CC(C)(O)CNSO**

| product | barrier (kcal/mol) | kind |
|---|---|---|
| CC1(C)CNSO1.O | 47.6 ± 0.6 | loss of water |
| CC(C)(O)C=N.OS | 67.9 ± 0.6 |  |
| C=C(C)CNSO.O | 70.0 ± 0.6 | loss of water |
| CC(C)=CNSO.O | 75.3 ± 0.6 | loss of water |
| CC(C)=O.CNSO | 86.5 ± 0.6 | loss of acetone |
| C.CC(=O)CNSO | 88.2 ± 0.6 | loss of methane |